Substituent effects on [R]C=CC(=O)OC with hydrogen sulfide, calculated (gas phase, electronic energies; reactants and products apart; lowest routes found; ±3 kJ/mol)

R = fluoro: COC(=O)/C=C/F.S → CO.O=C(S)/C=C/F

| R | barrier (kJ/mol) | reaction energy (kJ/mol) |
|---|---|---|
| dihydroxyboryl | 184 | +45 |
| 4-pyridyl | 184 | +46 |
| allyl | 189 | +46 |
| chloro | 189 | +47 |
| H | 189 | +46 |
| dimethylamino | 190 | +40 |
| fluoro | 194 | +48 |